[1,3] shift of a group: 15 computed examples (gas phase, electronic energies; closed-shell steps only; from a machine-learned potential)

(reaction energy; kJ/mol)
- O=c1o[nH]cc1O → N=CC1(O)OC1=O: -14 ± 2
- C1SC2=NCN(S1)S2 → C=NC12SCSN1S2: -53 ± 2
- CC(=O)O/C=C/O[Si](C)(C)C → CC(=O)C(C=O)O[Si](C)(C)C: 0 ± 3
- COC(C)(C)/N=C\N → COC(N)N=C(C)C: +22 ± 2
- C#CC#CONC=N → C#CC(=C=O)NC=N: -279 ± 2
- OC[S+]1[BH2-]C1Cl → ClC1[BH2-]SC[OH+]1: +78 ± 2
- BrC1=NOCN1 → N=C(Br)N1CO1: +89 ± 2
- C/C=[NH+]/[BH2-]O → BNC(C)O: 0 ± 1
- CCC(C=C=O)CC → CC/C=C/C(=O)CC: -35 ± 1
- CO/C(C)=C/C(C)P → C/C=C\C(C)(P)OC: +41 ± 2
- C=C1OCNC(=S)C1=O → C=[NH+]C1([S-])OC(=C)C1=O: +204 ± 3
- CC1CC=C(Cl)C1 → C=C(Cl)[C@H]1C[C@@H]1C: +95 ± 2
- C=C(OCC)N(C)CCCO → CCO/C(CC)=N\CCCO: -43 ± 3
- C#CC1=C(NC)C1 → CNC1=CC#CC1: +79 ± 2
- C=C(O)O/C=C/C(C)F → CC(F)/C=C/CC(=O)O: -145 ± 3